Isomers, calculated energies in eV (gas phase, no zero-point energy; best shapes found; from a machine-learned potential, ±0.02 eV)

isomer,energy
N#CN1[C]C(N)=NC1,0.00
N#CN1[C@H]2C(=N)N[C@H]21,0.42
N#CN1[C]C(=N)NC1,0.48
N#CN1CN2C(=N)C12,1.35

isomer,energy
S=C=CN=C=S,0.00
C#CSSC#N,0.67
S=C=NC1=CS1,1.15